Calculated relative energies of isomers, eV (gas phase, no zero-point energy; best shapes found; from a machine-learned potential)

isomer,energy
C/C=C(\O)C(C)=S,0.00
C/C=C(/O)C(C)=S,0.26 ± 0.02
C=C/C(O)=C(/C)S,0.47 ± 0.02
C=C[C@@]1(O)S[C@@H]1C,0.52 ± 0.02
C=C(S)/C(O)=C\C,0.58 ± 0.02
CC1(S)CC=C1O,0.79 ± 0.02

isomer,energy
CC(=O)NC/C=C\C(=O)OO,0.00
CC1=NCC(CC(=O)OO)O1,0.02 ± 0.03
CC(=O)N[C@@H]1C[C@@H]1C(=O)OO,0.22 ± 0.03
C=C1NCC(CC(=O)OO)O1,0.69 ± 0.03
C/C(O)=[NH+]/C=C\C=C(\[O-])OO,1.53 ± 0.03

isomer,energy
Fc1cnc(Cl)[nH]1,0.00
FC1=NC(Cl)=NC1,0.20 ± 0.02
FC1C=NC(Cl)=N1,0.61 ± 0.02

isomer,energy
C/C=C\S(C)=O,0.00
[CH2-]/C=C\[S+](C)O,1.04 ± 0.02
[CH2-][S+](O)/C=C\C,1.23 ± 0.02
C/C=[C-]\[S+](C)O,1.60 ± 0.02

isomer,energy
Cc1ccc(C(=O)CS(C)=O)cc1,0.00
Cc1ccc(/C(O)=C/S(C)=O)cc1,0.17 ± 0.04
[CH2-][S+](O)CC(=O)c1ccc(C)cc1,1.29 ± 0.04
[CH2-][S+](C)OC1C=C(C)C=CC1=C=O,3.05 ± 0.04

isomer,energy
C=C(C)CC(=O)S(C)(=O)=O,0.00
C=C1COC(S(C)(=O)=O)C1,0.08 ± 0.03
C=C(C)C(C=O)S(C)(=O)=O,0.09 ± 0.03
C=S1(=O)OCC(C)CC1=O,1.63 ± 0.03
C=C(C)CC(=O)S(=C)(=O)O,1.92 ± 0.03